Calculated reactions, lowest barriers found (gas phase, electronic energies; products apart; closed-shell steps only; from a machine-learned potential)

{"reactant": "C=CC(=C)COC[SiH](C)CC", "reactions_kcal_mol": [{"product": "C=C[C@]1(C)COC[Si@@]1(C)CC", "barrier": 61, "reaction_energy": -20, "error": 1}, {"product": "C=CC(=C)CO.C=[Si](C)CC", "barrier": 79, "reaction_energy": 30, "error": 1}]}


{"reactant": "CC(=O)C1(Cl)NC(C)(C)S1", "reactions_kcal_mol": [{"product": "CC(=O)C1=NC(C)(C)S1.Cl", "barrier": 19, "reaction_energy": 8, "error": 1, "type": "loss of hydrogen chloride"}, {"product": "CC(=O)C([S-])(Cl)[NH+]=C(C)C", "barrier": 26, "reaction_energy": 9, "error": 1, "type": "ring opening"}, {"product": "CC(=O)C(=S)N=C(C)C.Cl", "barrier": 38, "reaction_energy": 8, "error": 1, "type": "loss of hydrogen chloride"}]}


{"reactant": "C[C@H]1CS[C@@H](P)O1", "reactions_kcal_mol": [{"product": "CC(O)CSC=P", "barrier": 53, "reaction_energy": 8, "error": 1}, {"product": "CC(CS)OC=P", "barrier": 56, "reaction_energy": 14, "error": 1}, {"product": "C=CCSC(O)P", "barrier": 67, "reaction_energy": 16, "error": 1}, {"product": "CC(C[S-])/[O+]=C/P", "barrier": 69, "reaction_energy": 64, "error": 2, "type": "ring opening"}, {"product": "C/C=C/SC(O)P", "barrier": 75, "reaction_energy": 13, "error": 1}]}